Computed reactions, easiest found (electronic energies, gas phase; reactants and products apart; closed-shell steps only)

Reactions of C=C(CC)P(C)O
1. CC/C(C)=[P+](\C)[O-]; Ea = 47 ± 1 kcal/mol, ΔE 2 ± 1 kcal/mol  ([1,4] hydrogen shift)
2. C=PC(=C)CC.O; Ea = 63 ± 1 kcal/mol, ΔE 34 ± 1 kcal/mol  (loss of water)
3. C=CCC.CP=O; Ea = 66 ± 1 kcal/mol, ΔE 23 ± 1 kcal/mol
4. C.C=C(CC)P=O; Ea = 68 ± 1 kcal/mol, ΔE 15 ± 1 kcal/mol  (loss of methane)


Reactions of CC=C=C=C(CC)CCO
1. CC=C=CC1(CC)CCO1; Ea = 66 ± 1 kcal/mol, ΔE 3 ± 1 kcal/mol
2. C=O.CC=C=C=C(C)CC; Ea = 93 ± 1 kcal/mol, ΔE 20 ± 1 kcal/mol  (loss of formaldehyde)


Reactions of C[C@@H](O)C[C@@H](BO)C#N
1. C[C@@H]1C[C@@H](BO)C(=N)O1; Ea = 64 ± 1 kcal/mol, ΔE -9 ± 1 kcal/mol
2. CC(BO)C#N.CC=O; Ea = 91 ± 1 kcal/mol, ΔE 14 ± 1 kcal/mol  (loss of acetaldehyde)
3. C.N#CC(BO)CC=O; Ea = 95 ± 1 kcal/mol, ΔE 11 ± 1 kcal/mol  (loss of methane)


Reactions of CCPC(C)C(C)=S
1. C/C=C(\C)S.CC=P; Ea = 38 ± 1 kcal/mol, ΔE 30 ± 1 kcal/mol
2. CCP1S[C@@H](C)[C@H]1C; Ea = 49 ± 2 kcal/mol, ΔE -14 ± 1 kcal/mol
3. CCP/C(C)=C(/C)S; Ea = 58 ± 1 kcal/mol, ΔE 4 ± 1 kcal/mol  ([1,3] hydrogen shift)
4. C[C@@H]1PCC[C@@]1(C)S; Ea = 64 ± 1 kcal/mol, ΔE -13 ± 1 kcal/mol
5. C.C=PC(C)C(C)=S; Ea = 91 ± 2 kcal/mol, ΔE 21 ± 1 kcal/mol  (loss of methane)


Reactions of C=C(C)C(=O)N(O)CC
1. CC[N+](=O)C([O-])=C(C)C; Ea = 44 ± 1 kcal/mol, ΔE 31 ± 2 kcal/mol  ([1,5] hydrogen shift)
2. C/C=[N+](/O)C([O-])=C(C)C; Ea = 53 ± 1 kcal/mol, ΔE 30 ± 1 kcal/mol  ([1,5] hydrogen shift)
3. C=C(C)C(=O)/N=C/C.O; Ea = 68 ± 1 kcal/mol, ΔE -20 ± 1 kcal/mol  (loss of water)


Reactions of CCC1C=C(C)C=N1
1. CCC1=NC=C(C)C1; Ea = 29 ± 1 kcal/mol, ΔE -1 ± 1 kcal/mol  ([1,5] hydrogen shift)
2. CCc1cc(C)c[nH]1; Ea = 34 ± 1 kcal/mol, ΔE -14 ± 1 kcal/mol  ([1,5] hydrogen shift)
3. CCC1C=NC=C1C; Ea = 43 ± 1 kcal/mol, ΔE 3 ± 1 kcal/mol  ([1,5] shift of a group)
4. CCn1ccc(C)c1; Ea = 50 ± 1 kcal/mol, ΔE -8 ± 1 kcal/mol  ([1,5] shift of a group)
5. C=C.CC1=CC=NC1; Ea = 54 ± 1 kcal/mol, ΔE 27 ± 1 kcal/mol  (loss of ethylene)


Reactions of COC(=O)C1C=NO1
1. COC(=O)/C=C/N=O; Ea = 33 ± 1 kcal/mol, ΔE -4 ± 2 kcal/mol  (ring opening)
2. C#N.COC(=O)C=O; Ea = 37 ± 2 kcal/mol, ΔE -35 ± 1 kcal/mol  (retro-[2+2] cycloaddition)
3. CO/C(O)=C1/C=NO1; Ea = 69 ± 1 kcal/mol, ΔE 22 ± 1 kcal/mol  ([1,3] hydrogen shift)


Reactions of COC1(C)C/C1=C(/O)F
1. CC1=C(C(=O)F)C1.CO; Ea = 29 ± 1 kcal/mol, ΔE 5 ± 1 kcal/mol  (loss of methanol)
2. CO[C@@]1(C)C[C@H]1C(=O)F; Ea = 45 ± 1 kcal/mol, ΔE -36 ± 1 kcal/mol  ([1,3] hydrogen shift)
3. COC1(C)CC1=C=O.F; Ea = 47 ± 1 kcal/mol, ΔE 4 ± 1 kcal/mol  (loss of hydrogen fluoride)
4. CO[C@@]1(C)C[C@@H]1C(=O)F; Ea = 54 ± 1 kcal/mol, ΔE -38 ± 1 kcal/mol  ([1,3] hydrogen shift)
5. C=C1C/C1=C(/O)F.CO; Ea = 75 ± 1 kcal/mol, ΔE 26 ± 1 kcal/mol  (loss of methanol)


Reactions of CC(P)=C=O.OC1=CC(Cl)O1
1. C[C@@](P)(C=O)[C@H]1C(=O)O[C@@H]1Cl; Ea = 44 ± 1 kcal/mol, ΔE -52 ± 1 kcal/mol  (addition)


Reactions of C[C@@H]1N[C@H](Cl)[C@@]1(C)Br
1. C[C@@H]1N=C[C@@]1(C)Br.Cl; Ea = 27 ± 1 kcal/mol, ΔE 18 ± 1 kcal/mol  (loss of hydrogen chloride)
2. Br.C=C1[C@H](C)N[C@@H]1Cl; Ea = 58 ± 1 kcal/mol, ΔE 26 ± 1 kcal/mol  (loss of hydrogen bromide)
3. Br.CC1=C(C)C(Cl)N1; Ea = 62 ± 1 kcal/mol, ΔE 23 ± 1 kcal/mol  (loss of hydrogen bromide)
4. C/C=C(\C)Br.N=CCl; Ea = 64 ± 2 kcal/mol, ΔE 15 ± 1 kcal/mol  (retro-[2+2] cycloaddition)
5. Br.CC1=C(Cl)NC1C; Ea = 65 ± 1 kcal/mol, ΔE 25 ± 1 kcal/mol  (loss of hydrogen bromide)


Reactions of CCS[C@@H](F)[C@@H](S)[C@H](C)Br
1. CCS[C@H]1S[C@H]1[C@H](C)Br.F; Ea = 45 ± 1 kcal/mol, ΔE 6 ± 1 kcal/mol  (loss of hydrogen fluoride)
2. CCBr.CCSC(F)C=S; Ea = 87 ± 1 kcal/mol, ΔE 25 ± 1 kcal/mol


Reactions of CC[SiH](C)CC(=C=N)NC
1. CC[SiH](C)C/C(C=N)=N\C; Ea = 39 ± 1 kcal/mol, ΔE -20 ± 1 kcal/mol  ([1,3] hydrogen shift)
2. CC[Si@@H](C)C[C@@H](C#N)NC; Ea = 66 ± 1 kcal/mol, ΔE -27 ± 1 kcal/mol  ([1,3] hydrogen shift)
3. CC[SiH](C)C(=N)/C(C)=N\C; Ea = 100 ± 1 kcal/mol, ΔE -13 ± 1 kcal/mol